Computed reactions and their energies (electronic energies, gas phase; products apart; closed-shell steps only; from a machine-learned potential, ±0.6 kcal/mol)

# CP(C)(=O)COC(F)(F)F

| product | reaction energy (kcal/mol) |
|---|---|
| CP(C)(O)=COC(F)(F)F | 37.2 |
| C=P(C)(O)COC(F)(F)F | 37.6 |
| CP(C)(=O)CF.O=C(F)F | 12.9 |


# CP(C)(=O)CCF

| product | reaction energy (kcal/mol) |
|---|---|
| CP(C)(O)=CCF | 31.9 |
| C=P(C)(O)CCF | 36.9 |
| C=CP(C)(C)=O.F | 13.8 |
| C=C.CP(C)(=O)F | -7.9 |
| CP1(C)(O)CC1F | 60.9 |
| CP1(C)(F)CCO1 | 6.0 |
| C.C/[P+]([O-])=C/CF | 42.4 |
| C=P(C)(C)OCF | 39.3 |


# CP(C)(=O)CC(F)F

| product | reaction energy (kcal/mol) |
|---|---|
| CP(C)(O)=CC(F)F | 31.2 |
| C=P(C)(O)CC(F)F | 36.6 |
| CP(C)(=O)/C=C/F.F | 20.6 |
| C=CF.CP(C)(=O)F | -0.4 |
| CP1(C)(O)CC1(F)F | 65.3 |


# CP(C)(=O)Cc1ccco1

| product | reaction energy (kcal/mol) |
|---|---|
| CP(C)(O)=Cc1ccco1 | 30.9 |
| C=P(C)(O)Cc1ccco1 | 37.8 |
| CP(C)(=O)C=C=C/C=C\O | 36.1 |
| C=C=CC(=O)CP(C)(C)=O | 24.6 |


# COCP(C)(C)=O

| product | reaction energy (kcal/mol) |
|---|---|
| C=P(C)(O)COC | 37.0 |
| COC=P(C)(C)O | 42.2 |
| CP1(C)(O)COC1 | 41.6 |
| COP1(C)(C)CO1 | 29.1 |
| C=O.C=P(C)(C)O | 41.1 |
| CCP(C)(=O)OC | -28.5 |
| C.CO/C=[P+](/C)[O-] | 44.2 |


# CC(C)CP(C)(C)=O

| product | reaction energy (kcal/mol) |
|---|---|
| C=P(C)(O)CC(C)C | 36.8 |
| CC(C)C=P(C)(C)O | 38.2 |
| CC1CP(C)(C)(O)C1 | 46.0 |
| CC1(C)CP1(C)(C)O | 56.9 |
| C=CC.C=P(C)(C)O | 59.5 |
| C.CC(C)/C=[P+](\C)[O-] | 43.0 |
| CC1CO[PH](C)(C)C1 | 46.1 |